Computed reactions, easiest found (gas phase, electronic energies; reactants and products apart; closed-shell steps only)

reactant: C[C@@]12CN(N)[C@]1(C)CNS2
product: C[C@H]1CNS[C@]1(C)CN=N
barrier: 58.7 ± 2.1 kcal/mol
reaction energy: -0.7 ± 0.7 kcal/mol

reactant: C[C@@]12CN(N)[C@]1(C)CNS2
product: C=NS[C@]1(C)CN(N)[C@H]1C
barrier: 103.9 ± 0.7 kcal/mol
reaction energy: 18.0 ± 0.7 kcal/mol

* * *

reactant: NC(=S)C(=O)O.S=c1occs1
product: N=C(SC1(S)OC=CS1)C(=O)O
barrier: 21.1 ± 0.9 kcal/mol
reaction energy: 11.2 ± 0.9 kcal/mol

reactant: NC(=S)C(=O)O.S=c1occs1
product: NC1=C(O)OC2(OC=CS2)SS1
barrier: 32.4 ± 0.9 kcal/mol
reaction energy: 20.9 ± 0.9 kcal/mol

reactant: NC(=S)C(=O)O.S=c1occs1
product: NC1=C(O)O[C@@H]2SC(=S)O[C@@H]2S1
barrier: 33.9 ± 0.9 kcal/mol
reaction energy: 8.6 ± 0.8 kcal/mol

reactant: NC(=S)C(=O)O.S=c1occs1
product: N=C(SC1COC(=S)S1)C(=O)O
barrier: 34.8 ± 0.8 kcal/mol
reaction energy: -8.4 ± 0.8 kcal/mol

* * *

reactant: C=C/C=C(\CN)NC
product: C/C=C\C(=C/N)NC
barrier: 42.8 ± 0.6 kcal/mol
reaction energy: 1.5 ± 0.6 kcal/mol

reactant: C=C/C=C(\CN)NC
product: CNC1=CC(C)NC1
barrier: 60.8 ± 0.6 kcal/mol
reaction energy: -7.7 ± 0.6 kcal/mol

reactant: C=C/C=C(\CN)NC
product: C=C=CC(=C)NC.N
barrier: 79.1 ± 0.6 kcal/mol
reaction energy: 26.7 ± 0.6 kcal/mol

reactant: C=C/C=C(\CN)NC
product: C/C=C\C1(CN)CN1
barrier: 82.5 ± 0.6 kcal/mol
reaction energy: 12.7 ± 0.6 kcal/mol